Loss of chloride, calculated (gas phase, no zero-point energy; relative to the pair in contact; products in contact; closed-shell steps only; from a machine-learned potential)

(reaction energy, barrier; kcal/mol)
- ClC/C=C/CCl.[BH4-] → B.C=CCCCl.[Cl-]: -9.1 ± 0.5, 18.1 ± 0.5
- CO/C=C/CCl.[OH-] → C=CC=O.CO.[Cl-]: -46.3 ± 0.5, 52.4 ± 0.5
- CS/C=C\CCl.[BH4-] → B.C/C=C\SC.[Cl-]: -15.1 ± 0.5, 14.6 ± 0.5
- CO/C=C/CCl.[CH2-]C#N → C=C=COC.CC#N.[Cl-]: -19.3 ± 0.6, 22.0 ± 0.6
- Fc1ccc(/C=C/CCl)cc1.[F-] → C=C=Cc1ccc(F)cc1.F.[Cl-]: -3.5 ± 0.8, 10.3 ± 0.9
- C=C(C)/C=C\CCl.[BH4-] → B.C=CCC(=C)C.[Cl-]: -11.3 ± 0.6, 25.3 ± 0.6
- ClC/C=C\CCl.[BH4-] → B.C=CCCCl.[Cl-]: -11.3 ± 0.5, 21.2 ± 0.5
- ClC/C=C/CCl.[C-]#N → C#N.C=C/C=C\Cl.[Cl-]: -23.1 ± 0.6, 16.7 ± 0.6
- C[Si](C)(C)/C=C/CCl.[BH4-] → B.C/C=C/[Si](C)(C)C.[Cl-]: -12.5 ± 0.6, 16.9 ± 0.6
- ClC/C=C\c1ccncc1.[BH4-] → B.C=CCc1ccncc1.[Cl-]: -7.6 ± 0.8, 20.7 ± 0.8
- C=CC/C=C\CCl.[OH-] → C=C/C=C/C=C.O.[Cl-]: -49.7 ± 0.6, 1.4 ± 0.6
- CS/C=C\CCl.[BH4-] → B.C=CCSC.[Cl-]: -10.7 ± 0.5, 17.7 ± 0.5
- CC(C)/C=C/CCl.[BH4-] → B.C/C=C/C(C)C.[Cl-]: -12.4 ± 0.6, 20.9 ± 0.6
- C[S-].NC/C=C/CCl → C=C=CCN.CS.[Cl-]: 4.0 ± 0.6, 26.6 ± 0.6
- C[O-].N#CC/C=C/CCl → C=C=CCC#N.CO.[Cl-]: -18.4 ± 0.6, 3.8 ± 0.6
- C=CCCl.[BH4-] → B.C=CC.[Cl-]: -12.7 ± 0.3, 17.6 ± 0.3
- OC/C=C\CCl.[BH4-] → B.C=CCCO.[Cl-]: -1.4 ± 0.5, 22.2 ± 0.5
- ClC/C=C/C1CC1.[BH4-] → B.C/C=C/C1CC1.[Cl-]: -12.8 ± 0.6, 17.0 ± 0.6
- C[S-].FC(F)(F)O/C=C/CCl → C=CC=O.CSC(F)(F)F.[Cl-]: -17.1 ± 0.8, 56.0 ± 0.8
- FC(F)/C=C/CCl.[CH2-]C#N → C=C=CC(F)F.CC#N.[Cl-]: -24.8 ± 0.7, 11.6 ± 0.7
- COC/C=C/CCl.[F-] → C=C/C=C\OC.F.[Cl-]: -16.7 ± 0.6, 8.5 ± 0.6
- ClC/C=C/CCl.[BH4-] → B.C/C=C/CCl.[Cl-]: -14.4 ± 0.5, 15.7 ± 0.5
- CC(=O)[O-].OC/C=C/CCl → C=C=CCO.CC(=O)O.[Cl-]: -0.7 ± 0.7, 25.2 ± 0.7
- C=CCCl.[CH2-]C#N → C=C=C.CC#N.[Cl-]: -26.0 ± 0.5, 16.8 ± 0.5